Calculated reactions (electronic energies, gas phase; relative to separate molecules; closed-shell steps only; machine-learned potential)

COC(F)C#CCF

| product | barrier (kcal/mol) | kind |
|---|---|---|
| C=O.FC=C=CCF | 53.0 ± 0.6 | loss of formaldehyde |
| COC=C=C(F)CF | 56.1 ± 0.6 | [1,3] shift of a group |
| COC=C=C=CF.F | 63.6 ± 0.6 | loss of hydrogen fluoride |
| COC(=C=CF)CF | 66.2 ± 0.6 | [1,3] shift of a group |
| C=C=C(F)C(F)OC | 71.3 ± 0.6 | [1,3] shift of a group |
| CF.O=CC#CCF | 80.4 ± 0.6 | loss of fluoromethane |

C[C@H]1NNC(=S)[C@@H]1S

| product | barrier (kcal/mol) | kind |
|---|---|---|
| C[C@H]1NN[C@]2(S)S[C@H]12 | 31.5 ± 0.6 |  |

CC1(O)CO[SiH2]C1

| product | barrier (kcal/mol) | kind |
|---|---|---|
| C=C(C)CO[SiH2]O | 42.4 ± 0.5 |  |
| C=C1CO[SiH2]C1.O | 68.1 ± 0.5 | loss of water |
| CC1=CO[SiH2]C1.O | 72.0 ± 0.5 | loss of water |
| C[SiH2]OCC(C)=O | 79.6 ± 0.5 |  |
| CO[SiH2]CC(C)=O | 86.0 ± 0.5 |  |
| C.O=C1CO[SiH2]C1 | 87.7 ± 0.5 | loss of methane |

CCC(=O)CC(O)OC

| product | barrier (kcal/mol) | kind |
|---|---|---|
| C=C(O)CC.COC=O | 42.7 ± 0.4 |  |
| CCC(=O)CC=O.CO | 48.5 ± 0.4 | loss of methanol |
| CCC(=O)/C=C/OC.O | 63.9 ± 0.4 | loss of water |
| CC/C(O)=C/C(O)OC | 73.7 ± 0.4 | [1,3] hydrogen shift |

BCC(C)(C)C(C)CO

| product | barrier (kcal/mol) | kind |
|---|---|---|
| BCC(C)(C)C(=C)C.O | 70.5 ± 0.6 | loss of water |
| BC=C(C)C.CCCO | 84.1 ± 0.6 |  |
| B/C=C(/C)C(C)CO.C | 87.3 ± 0.6 | loss of methane |
| BCC(C)(C)CC.C=O | 91.4 ± 0.7 | loss of formaldehyde |
| BC.C=C(C)C(C)CO | 92.5 ± 2.1 |  |
| BCC(C)(C)CC(C)O | 103.5 ± 0.7 |  |

BrC1=C2SC12.C=CC(Cl)SC

| product | barrier (kcal/mol) | kind |
|---|---|---|
| CS[C@H](Cl)[C@@H]1C[C@]12SC=C2Br | -0.8 ± 0.8 |  |
| CS/C=C/CC1(Cl)SC=C1Br | 1.7 ± 0.8 |  |